Calculated relative energies of isomers, kcal/mol (electronic energies, gas phase; best shapes found; ±0.6 kcal/mol)

| isomer | energy |
|---|---|
| C/N=C1\CC=C(C)CC1 | 0.0 |
| CNC1=CCC(C)=CC1 | 0.1 |
| C/N=C1/CC[C@]2(C)C[C@H]12 | 8.1 |
| C=C1CC[C@]2(NC)C[C@H]12 | 17.8 |

| isomer | energy |
|---|---|
| CCC(Cl)CCBr | 0.0 |
| CCC(CCl)CBr | 1.2 |
| CC(CCl)CCBr | 1.9 |